Isomers, calculated energies in kcal/mol (gas phase, no zero-point energy; best shapes found; ±0.5 kcal/mol)

| isomer | energy |
|---|---|
| CC(CS)OC=O | 0.0 |
| C[C@H]1CS[C@H](O)O1 | 3.9 |
| CC(O)CSC=O | 4.2 |
| C=CCSC(O)O | 19.7 |